Calculated relative energies of isomers, kcal/mol (gas phase, electronic energies; best shapes found; ±0.6 kcal/mol)

| isomer | energy |
|---|---|
| C=C(Br)SC(C)C(C)=O | 0.0 |
| C=C(O)[C@]1(C)S[C@@]1(C)Br | 2.7 |
| C=C(Br)S/C(C)=C(/C)O | 4.5 |

---

| isomer | energy |
|---|---|
| C=CC1(N)CCCC1 | 0.0 |
| C=CC(=N)CCCC | 5.9 |
| C[C@H]1[C@@H]2CC[C@@]1(N)C2 | 7.2 |
| CC1NC12CCCC2 | 7.9 |
| C=[C-]C1([NH3+])CCCC1 | 70.5 |

---

| isomer | energy |
|---|---|
| C[C@H]1CC[C@H](F)[C@@H]1Br | 0.0 |
| C/C=C(\Br)C(F)CC | 14.7 |
| C/C=C(/F)C(Br)CC | 15.5 |

---

| isomer | energy |
|---|---|
| CC1(C=O)C=CCN1 | 0.0 |
| C=C(C=O)/C=C\CN | 11.5 |
| C[C@]12NC=C[C@H]1[C@H]2O | 12.5 |
| C=CC(C)(C=O)N=C | 17.1 |

---

| isomer | energy |
|---|---|
| C[C@]12CCC(=O)[C@@]1(Cl)C2 | 0.0 |
| C[C@]12C[C@H](Cl)C(=O)[C@H]1C2 | 0.9 |
| CC1(CC(Cl)=C=O)CC1 | 30.5 |

---

| isomer | energy |
|---|---|
| CCC1(CC)C(C)CP1F | 0.0 |
| C=C(C)C(CC)(CC)PF | 11.0 |
| CC[C@]1(PF)[C@@H](C)C1(C)C | 14.4 |